Substitution at carbon, calculated (gas phase, electronic energies; relative to the pair in contact; closed-shell steps only; from a machine-learned potential, ±3 kJ/mol)

barrier in kJ/mol
COC(=O)OC[Si](C)(C)C.[N-]=[N+]=[N-]>>CN=[N+]=[N-].C[Si](C)(C)COC(=O)[O-]  78
COC(=O)OCBr.[Cl-]>>CCl.O=C([O-])OCBr  248
COC(=O)OCOC(F)(F)F.[C-]#N>>CC#N.O=C([O-])OCOC(F)(F)F  62
COC(=O)OC.C[S-]>>COC(=O)[O-].CSC  50
COC(=O)COC(=O)OC.[Br-]>>COC(=O)CBr.COC(=O)[O-]  108
COC(=O)OCN(C)C.[C-]#N>>CC#N.CN(C)COC(=O)[O-]  264